Lowest calculated barriers found (electronic energies, gas phase; products apart)

product, reaction energy, barrier (kJ/mol)

From O=NC1=C(S)OCO1
C=O.O=[N+]=C=C([O-])S	29 ± 2	126 ± 2
O=C(S)C1=NOCO1	-140 ± 2	145 ± 2
O=NC1(C(=O)S)CO1	17 ± 2	172 ± 9
O=NC1=[O+]COC1[S-]	127 ± 9	203 ± 9